Lowest calculated barriers found (electronic energies, gas phase; reactants and products apart)

From C=C1S[C@H]2O[C@H]2[C@@]1(C)O

| product | barrier (kcal/mol) | reaction energy (kcal/mol) | kind |
|---|---|---|---|
| C=C1SCC(=O)C1(C)O | 44 ± 1 | -23 ± 1 |  |


From CC[C@H](S)[C@@](C)(F)OC

| product | barrier (kcal/mol) | reaction energy (kcal/mol) | kind |
|---|---|---|---|
| CC/C(S)=C(/C)OC.F | 52 ± 1 | 21 ± 1 | loss of hydrogen fluoride |
| C=C(OC)C(S)CC.F | 54 ± 1 | 20 ± 1 | loss of hydrogen fluoride |
| C/C=C/C(C)(F)OC.S | 72 ± 1 | 20 ± 1 | loss of hydrogen sulfide |
| C=C(F)C(S)CC.CO | 75 ± 1 | 28 ± 1 | loss of methanol |
| CC/C(S)=C(\C)F.CO | 78 ± 1 | 24 ± 1 | loss of methanol |
| CC.COC(C)(F)C=S | 89 ± 1 | 27 ± 1 | loss of ethane |


From CSCCN=S.NCNSCCl

| product | barrier (kcal/mol) | reaction energy (kcal/mol) | kind |
|---|---|---|---|
| CSCCNSN(CN)SCCl | 26 ± 2 | -33 ± 2 | addition |